Computed reactions, easiest found (electronic energies, gas phase; machine-learned potential, ±2 kcal/mol)

From CC[C@@H](C(=O)N=O)[C@@H](F)OC
- CC/C(=C(/[O-])[NH+]=O)C(F)OC: ΔE 18.2 kcal/mol, activation energy 48.1 kcal/mol